Computed reactant, transition state and product (gas phase, no zero-point energy; ±0.8 kcal/mol)

CSCC(=O)C(=O)CCCO → CSCC(=O)C1(O)CCCO1

Reactant (Å):
C 0.531 -1.007 1.440
C -0.061 -0.049 0.446
O 0.185 1.140 0.431
C -0.998 -0.643 -0.617
O -1.180 -1.839 -0.655
C -1.685 0.326 -1.537
C 1.624 -1.897 0.834
C 2.781 -1.117 0.238
O 2.381 -0.392 -0.922
S -3.080 1.045 -0.617
C -2.476 2.715 -0.315
H -0.269 -1.645 1.817
H 0.934 -0.410 2.258
H -2.069 -0.215 -2.397
H -1.021 1.129 -1.847
H 2.008 -2.547 1.623
H 1.193 -2.536 0.064
H 3.217 -0.443 0.980
H 3.561 -1.809 -0.079
H 2.191 0.511 -0.663
H -3.270 3.232 0.219
H -1.575 2.698 0.290
H -2.292 3.226 -1.257

Transition state (Å), 36 kcal/mol above it:
C 0.377 -0.936 1.357
C 0.316 -0.102 0.084
O 0.522 1.202 0.133
C -0.658 -0.636 -0.981
O -0.779 -1.828 -1.145
C -1.471 0.386 -1.721
C 1.470 -1.978 1.136
C 2.541 -1.215 0.378
O 1.800 -0.408 -0.565
S -2.789 0.909 -0.578
C -2.284 2.601 -0.221
H -0.590 -1.391 1.557
H 0.631 -0.255 2.168
H -1.916 -0.072 -2.600
H -0.877 1.257 -1.980
H 1.853 -2.395 2.066
H 1.087 -2.786 0.515
H 3.107 -0.554 1.035
H 3.222 -1.848 -0.184
H 1.682 0.717 -0.305
H -2.988 2.977 0.519
H -1.275 2.609 0.182
H -2.349 3.214 -1.118

Product (Å), at -3 kcal/mol:
C 0.375 -0.805 1.182
C 0.641 -0.164 -0.188
O 0.720 1.237 -0.050
C -0.437 -0.580 -1.214
O -0.491 -1.732 -1.571
C -1.450 0.438 -1.677
C 1.347 -1.982 1.199
C 2.500 -1.423 0.389
O 1.867 -0.667 -0.650
S -2.664 0.722 -0.351
C -2.277 2.418 0.122
H -0.665 -1.091 1.308
H 0.633 -0.065 1.938
H -1.967 0.032 -2.542
H -0.990 1.392 -1.922
H 1.637 -2.276 2.204
H 0.915 -2.836 0.680
H 3.131 -0.765 0.993
H 3.119 -2.176 -0.091
H 1.351 1.536 -0.711
H -2.974 2.676 0.916
H -1.257 2.492 0.485
H -2.435 3.091 -0.717

Bond lengths, start to saddle to product (Å; atoms in order): O9–H20 0.96, 1.16, 2.26; C2–O9 2.82, 1.65, 1.40; O3–H20 2.37, 1.33, 0.96